Computed reactions, easiest found (gas phase, electronic energies; products apart, ions in contact; closed-shell steps only)

COCC(CN)CF
  C=C(CN)COC.F   ΔE 0.53 ± 0.02 eV; barrier 2.91 ± 0.02 eV  (loss of hydrogen fluoride)
  C=C(CF)COC.N   ΔE 0.66 ± 0.02 eV; barrier 2.95 ± 0.02 eV  (loss of ammonia)
  C=C(CN)CF.CO   ΔE 0.71 ± 0.02 eV; barrier 3.04 ± 0.02 eV  (loss of methanol)
  COCC(C)(F)CN   ΔE -0.28 ± 0.02 eV; barrier 3.49 ± 0.03 eV
  CNCC(CO)CF   ΔE -0.23 ± 0.02 eV; barrier 3.57 ± 0.02 eV
  COCCC(F)CN   ΔE -0.12 ± 0.02 eV; barrier 3.82 ± 0.02 eV
  C=O.CC(CN)CF   ΔE 0.37 ± 0.02 eV; barrier 3.86 ± 0.09 eV  (loss of formaldehyde)
  C=N.COCCCF   ΔE 0.94 ± 0.02 eV; barrier 4.66 ± 0.03 eV
  COCCC(N)CF   ΔE -0.10 ± 0.02 eV; barrier 5.66 ± 0.02 eV
NCCC(CN)c1ccncc1
  C=CN.NC/C=C1\C=CN=CC1   ΔE 2.18 ± 0.04 eV; barrier 3.11 ± 0.04 eV
  C=N.NCCCc1ccncc1   ΔE 0.95 ± 0.04 eV; barrier 4.43 ± 0.04 eV
CC(=O)CCC(S)CN
  C[C@@]1(O)CC[C@H](CN)S1   ΔE -0.25 ± 0.03 eV; barrier 1.71 ± 0.03 eV
  CC(=O)C/C=C/CN.S   ΔE 0.98 ± 0.03 eV; barrier 2.93 ± 0.03 eV  (loss of hydrogen sulfide)
  C.NCC1CCC(=O)S1   ΔE -0.17 ± 0.03 eV; barrier 3.03 ± 0.03 eV  (loss of methane)
  C/C(O)=C/CC(S)CN   ΔE 0.45 ± 0.03 eV; barrier 3.10 ± 0.03 eV  ([1,3] hydrogen shift)
  C[C@@H]1CC[C@@H](CN)SO1   ΔE 0.49 ± 0.03 eV; barrier 4.12 ± 0.03 eV
  CC(=O)CCC=S.CN   ΔE 1.03 ± 0.03 eV; barrier 4.62 ± 0.03 eV  (loss of methylamine)
  C=N.CC(=O)CCCS   ΔE 1.01 ± 0.03 eV; barrier 4.64 ± 0.03 eV
C=C(C)C(CN)COC(C)=O
  C=N.CC(=O)OCC=C(C)C   ΔE 0.97 ± 0.03 eV; barrier 2.27 ± 0.03 eV
  C=C(C)C(CN)CO.C=C=O   ΔE 1.82 ± 0.03 eV; barrier 3.44 ± 0.03 eV  (loss of ketene)
  C=C(C)CCOC(C)=O.C=N   ΔE 0.96 ± 0.03 eV; barrier 4.48 ± 0.03 eV
  C=C(C)C(CN)COC.[C-]#[O+]   ΔE 1.31 ± 0.03 eV; barrier 4.89 ± 0.03 eV  (loss of carbon monoxide)
N#CCC(CN)Cc1ccc(Cl)cc1
  N=C1CC(Cc2ccc(Cl)cc2)CN1   ΔE -0.19 ± 0.04 eV; barrier 2.98 ± 0.04 eV
  CN.N#C/C=C/Cc1ccc(Cl)cc1   ΔE 1.17 ± 0.04 eV; barrier 4.74 ± 0.04 eV  (loss of methylamine)
C=CCCC(CC)CN
  C=CCCC(=C)CC.N   ΔE 0.51 ± 0.03 eV; barrier 3.21 ± 0.03 eV  (loss of ammonia)
  C=CCCCCC.C=N   ΔE 0.93 ± 0.03 eV; barrier 4.56 ± 0.03 eV
  C=CC/C=C/CN.CC   ΔE 0.92 ± 0.03 eV; barrier 4.97 ± 0.03 eV  (loss of ethane)
COCC(CN)C(N)=O
  COCC(CN)C(=N)O   ΔE 0.65 ± 0.03 eV; barrier 2.15 ± 0.03 eV  ([1,3] hydrogen shift)
  COC/C(CN)=C(\N)O   ΔE 0.86 ± 0.03 eV; barrier 2.31 ± 0.03 eV
  COC[C@@H]1CN[C@@]1(N)O   ΔE 1.25 ± 0.03 eV; barrier 2.71 ± 0.03 eV
  COCCCN.N=C=O   ΔE 0.88 ± 0.03 eV; barrier 3.92 ± 0.03 eV  (loss of isocyanic acid)
CC(=O)CC(CN)CCC#N
  C[C@@]1(O)C[C@@H](CCC#N)CN1   ΔE -0.14 ± 0.03 eV; barrier 1.46 ± 0.03 eV
  C[C@@]1(O)C[C@H](CN)CC=C=N1   ΔE 1.61 ± 0.03 eV; barrier 2.43 ± 0.03 eV
  C=C(C)O.N#CC/C=C\CN   ΔE 1.63 ± 0.03 eV; barrier 2.88 ± 0.03 eV
  C.N#CCCC1CNC(=O)C1   ΔE -0.39 ± 0.03 eV; barrier 3.11 ± 0.03 eV  (loss of methane)
  C=C(O)CC(CN)CCC#N   ΔE 0.53 ± 0.03 eV; barrier 3.13 ± 0.03 eV  ([1,3] hydrogen shift)
  C/C(O)=C/C(CN)CCC#N   ΔE 0.23 ± 0.03 eV; barrier 3.18 ± 0.03 eV  ([1,3] hydrogen shift)
  C=C(CN)CCC#N.CC=O   ΔE 1.29 ± 0.03 eV; barrier 3.53 ± 0.03 eV  (loss of acetaldehyde)
NCC(Br)CS
  [Br-].[NH2+]=CCCS   ΔE 0.29 ± 0.02 eV; barrier 2.18 ± 0.02 eV  (loss of bromide)
  Br.N/C=C/CS   ΔE 0.75 ± 0.02 eV; barrier 2.26 ± 0.02 eV  (loss of hydrogen bromide)
  Br.NC/C=C/S   ΔE 0.96 ± 0.02 eV; barrier 2.32 ± 0.02 eV  (loss of hydrogen bromide)
  [NH3+]C[C-](Br)CS   ΔE 2.61 ± 0.02 eV; barrier 2.77 ± 0.02 eV  ([1,3] hydrogen shift)
  C=C(Br)CN.S   ΔE 0.95 ± 0.02 eV; barrier 3.34 ± 0.02 eV  (loss of hydrogen sulfide)
  C=S.NCCBr   ΔE 1.23 ± 0.02 eV; barrier 3.81 ± 0.02 eV
  C=N.SCCBr   ΔE 1.04 ± 0.02 eV; barrier 4.58 ± 0.02 eV
CC(CN)CF
  C=C(C)CN.F   ΔE 0.49 ± 0.02 eV; barrier 2.73 ± 0.02 eV  (loss of hydrogen fluoride)
  C=C(C)CF.N   ΔE 0.60 ± 0.02 eV; barrier 2.98 ± 0.02 eV  (loss of ammonia)
  CCC(F)CN   ΔE -0.14 ± 0.02 eV; barrier 3.77 ± 0.02 eV
  C=N.CCCF   ΔE 0.97 ± 0.02 eV; barrier 4.62 ± 0.02 eV
  C=CCN.CF   ΔE 1.23 ± 0.02 eV; barrier 4.64 ± 0.02 eV  (loss of fluoromethane)
NCC(Cc1ccncc1)[N+](=O)[O-]
  C=N.[O-]/[N+](O)=C/Cc1ccncc1   ΔE 1.71 ± 0.04 eV; barrier 2.14 ± 0.04 eV
  N/C=C/Cc1ccncc1.O=NO   ΔE 0.71 ± 0.04 eV; barrier 2.23 ± 0.04 eV
  NCC(Cc1ccncc1)ON=O   ΔE 0.07 ± 0.04 eV; barrier 2.69 ± 0.04 eV  ([1,2] shift of a group)
  NCC1C/C2=C/C=N\C=C/ON1O2   ΔE 2.75 ± 0.04 eV; barrier 5.94 ± 0.10 eV
CC([SiH3])CN
  C=CC.N[SiH3]   ΔE 0.08 ± 0.02 eV; barrier 2.08 ± 0.02 eV  (loss of propene)
  CC1CN[SiH2]1.[H][H]   ΔE 0.72 ± 0.02 eV; barrier 2.76 ± 0.02 eV  (loss of hydrogen)
  C=C(C)[SiH3].N   ΔE 0.54 ± 0.02 eV; barrier 2.85 ± 0.02 eV  (loss of ammonia)
  C=C[SiH3].CN   ΔE 1.09 ± 0.02 eV; barrier 3.42 ± 0.02 eV  (loss of methylamine)
  C=N.CC[SiH3]   ΔE 0.92 ± 0.02 eV; barrier 4.43 ± 0.02 eV